Isomers by computed energy, kcal/mol (electronic energies, gas phase; best shapes found; ±0.6 kcal/mol)

CC1=CC(C)C=C1[SiH3] ≈ CC1=CCCC=C1[SiH3] < CC1=CC=CCC1[SiH3] ≈ CC1=C([SiH3])CCC=C1 < CC1=CC[C@@H]2C[C@]12[SiH3] < CC1=C[C@@H]2C[C@@H]2[C@@H]1[SiH3] < C[C@@H]1[C@H]2C=CC[C@@]12[SiH3] ≈ C[C@@]12C=CCC[C@@H]1[SiH2]2
0, 0, 1, 1, 10, 12, 13, 13